Lowest calculated barriers found (gas phase, electronic energies; products apart; closed-shell steps only)

From O=CCC(=O)O
→ C=CO.O=C=O: Ea = 28.3 ± 0.2 kcal/mol, ΔE 1.2 ± 0.2 kcal/mol  (loss of carbon dioxide)
→ C=C(O)OC=O: Ea = 54.0 ± 0.3 kcal/mol, ΔE 17.6 ± 0.2 kcal/mol  ([1,3] shift of a group)
→ O=C(O)/C=C/O: Ea = 61.6 ± 0.3 kcal/mol, ΔE 2.2 ± 0.3 kcal/mol  ([1,3] hydrogen shift)
→ O=C(O)/C=C\O: Ea = 61.8 ± 0.3 kcal/mol, ΔE -4.9 ± 0.2 kcal/mol  ([1,3] hydrogen shift)
→ O=CC=C(O)O: Ea = 64.3 ± 0.3 kcal/mol, ΔE 4.0 ± 0.3 kcal/mol  ([1,3] hydrogen shift)
→ C=COC(=O)O: Ea = 67.2 ± 0.3 kcal/mol, ΔE 5.5 ± 0.2 kcal/mol  ([1,3] shift of a group)

From O=C(CBr)c1ccncc1
→ O/C(=C/Br)c1ccncc1: Ea = 65.5 ± 0.7 kcal/mol, ΔE 12.5 ± 0.7 kcal/mol  ([1,3] hydrogen shift)
→ [O-]/C(=C\Br)C1=CC=[N+]=CC1: Ea = 77.1 ± 0.7 kcal/mol, ΔE 60.9 ± 2.1 kcal/mol  ([1,4] hydrogen shift)
→ O=C(CBr)C1=C=CN=CC1: Ea = 120.6 ± 0.7 kcal/mol, ΔE 71.3 ± 0.7 kcal/mol

From C=C(C)C(C)=O
→ CC1=C(C)OC1: Ea = 56.6 ± 0.2 kcal/mol, ΔE 27.3 ± 0.2 kcal/mol  (ring closure (ring of 4))
→ C=C1CC1(C)O: Ea = 65.3 ± 2.0 kcal/mol, ΔE 37.1 ± 0.2 kcal/mol
→ C=C(C)C(=C)O: Ea = 67.9 ± 0.3 kcal/mol, ΔE 11.0 ± 0.2 kcal/mol  ([1,3] hydrogen shift)
→ CC(O)=C1CC1: Ea = 68.9 ± 2.0 kcal/mol, ΔE 30.0 ± 0.2 kcal/mol
→ CC1(C)CC1=O: Ea = 73.8 ± 0.3 kcal/mol, ΔE 26.0 ± 0.2 kcal/mol
→ CC1=CC1(C)O: Ea = 76.2 ± 0.2 kcal/mol, ΔE 42.0 ± 0.2 kcal/mol
→ CC1CCC1=O: Ea = 84.6 ± 0.2 kcal/mol, ΔE 6.5 ± 0.2 kcal/mol

From C=CCC(=O)CS
→ C=CCC1(O)CS1: Ea = 37.3 ± 0.5 kcal/mol, ΔE 7.7 ± 0.5 kcal/mol
→ CC1CC(=O)CS1: Ea = 47.8 ± 0.5 kcal/mol, ΔE -20.6 ± 0.5 kcal/mol
→ O=C1CCCSC1: Ea = 56.7 ± 2.1 kcal/mol, ΔE -20.1 ± 0.5 kcal/mol
→ CC1CC([O-])=C[SH+]1: Ea = 57.6 ± 0.5 kcal/mol, ΔE 22.0 ± 0.5 kcal/mol
→ C=CC/C(O)=C\S: Ea = 65.1 ± 0.5 kcal/mol, ΔE 10.3 ± 0.5 kcal/mol  ([1,3] hydrogen shift)
→ C=C/C=C(/O)CS: Ea = 65.8 ± 0.5 kcal/mol, ΔE 6.3 ± 0.5 kcal/mol  ([1,3] hydrogen shift)
→ C=CC.O=C1CS1: Ea = 67.9 ± 0.5 kcal/mol, ΔE 26.1 ± 0.5 kcal/mol  (loss of propene)
→ C#C.C=C(O)CS: Ea = 73.9 ± 0.5 kcal/mol, ΔE 47.5 ± 0.5 kcal/mol  (loss of acetylene)
→ C=CCC=O.C=S: Ea = 76.5 ± 2.1 kcal/mol, ΔE 32.8 ± 0.5 kcal/mol

From NC(=O)CC(=O)C=O
→ C=C(O)C=O.N=C=O: Ea = 43.9 ± 0.6 kcal/mol, ΔE 16.4 ± 0.6 kcal/mol  (loss of isocyanic acid)
→ NC1=CC(=O)C(O)O1: Ea = 44.9 ± 0.6 kcal/mol, ΔE 2.7 ± 0.6 kcal/mol
→ O=C1CC(=O)C(O)N1: Ea = 47.3 ± 0.6 kcal/mol, ΔE -8.1 ± 0.6 kcal/mol
→ N=C(O)CC(=O)C=O: Ea = 47.6 ± 0.6 kcal/mol, ΔE 12.5 ± 0.6 kcal/mol  ([1,3] hydrogen shift)
→ N=C1CC(=O)C(O)O1: Ea = 53.6 ± 0.6 kcal/mol, ΔE 9.5 ± 0.6 kcal/mol
→ NC(=O)/C=C(/O)C=O: Ea = 67.7 ± 0.6 kcal/mol, ΔE -0.5 ± 0.6 kcal/mol  ([1,3] hydrogen shift)

From CC(=O)CC(=O)CN
→ CC1(O)CC(=O)CN1: Ea = 37.0 ± 0.6 kcal/mol, ΔE -3.8 ± 0.6 kcal/mol
→ CC(=O)/C=C(/O)CN: Ea = 59.7 ± 0.6 kcal/mol, ΔE 2.0 ± 0.6 kcal/mol  ([1,3] hydrogen shift)
→ C/C(O)=C\C(=O)CN: Ea = 59.7 ± 0.6 kcal/mol, ΔE 6.0 ± 0.6 kcal/mol  ([1,3] hydrogen shift)
→ C[C@@H]1CC(=O)[C@H](N)O1: Ea = 62.3 ± 0.7 kcal/mol, ΔE 1.6 ± 0.6 kcal/mol
→ CC(=O)CC1(O)CN1: Ea = 64.2 ± 0.6 kcal/mol, ΔE 18.3 ± 0.6 kcal/mol
→ CC(=O)C/C(O)=C\N: Ea = 68.9 ± 0.6 kcal/mol, ΔE 9.3 ± 0.6 kcal/mol  ([1,3] hydrogen shift)
→ C=C(O)CC(=O)CN: Ea = 70.2 ± 0.6 kcal/mol, ΔE 9.9 ± 0.6 kcal/mol  ([1,3] hydrogen shift)
→ C.O=C1CNC(=O)C1: Ea = 75.0 ± 0.6 kcal/mol, ΔE -7.5 ± 0.6 kcal/mol  (loss of methane)
→ CC(=O)C/C(O)=C/N: Ea = 80.3 ± 0.6 kcal/mol, ΔE 5.3 ± 0.6 kcal/mol  ([1,3] hydrogen shift)
→ C.NCC(=O)C=C=O: Ea = 87.6 ± 0.6 kcal/mol, ΔE 19.8 ± 0.6 kcal/mol  (loss of methane)

From CC(=O)P(C)C
→ C=C=O.CPC: Ea = 65.1 ± 0.4 kcal/mol, ΔE 30.0 ± 0.4 kcal/mol  (loss of ketene)
→ C=C(O)P(C)C: Ea = 67.2 ± 0.4 kcal/mol, ΔE 10.9 ± 0.4 kcal/mol  ([1,3] hydrogen shift)
→ C=PC.CC=O: Ea = 77.1 ± 0.6 kcal/mol, ΔE 33.0 ± 0.4 kcal/mol  (loss of acetaldehyde)
→ CO/C(C)=P/C: Ea = 82.3 ± 0.4 kcal/mol, ΔE 22.9 ± 0.4 kcal/mol  ([1,3] shift of a group)

From CP(C)CC(=O)[SiH3]
→ C=C(O)[SiH3].C=PC: Ea = 42.8 ± 0.5 kcal/mol, ΔE 36.7 ± 0.5 kcal/mol
→ CP(C)CC1O[SiH2]1: Ea = 54.3 ± 0.6 kcal/mol, ΔE -1.6 ± 0.5 kcal/mol
→ C=C([SiH3])OP(C)C: Ea = 56.4 ± 0.6 kcal/mol, ΔE -1.5 ± 0.5 kcal/mol  ([1,3] shift of a group)
→ CP(C)CC(O)=[SiH2]: Ea = 58.2 ± 0.5 kcal/mol, ΔE 27.4 ± 0.5 kcal/mol  ([1,3] hydrogen shift)
→ CP(C)(=[SiH2])CC=O: Ea = 58.5 ± 0.5 kcal/mol, ΔE 12.2 ± 0.5 kcal/mol
→ CP(C)/C=C(\O)[SiH3]: Ea = 65.0 ± 0.5 kcal/mol, ΔE 1.8 ± 0.5 kcal/mol  ([1,3] hydrogen shift)
→ CP1C[SiH2]C(=O)C1.[H][H]: Ea = 80.0 ± 0.5 kcal/mol, ΔE 10.1 ± 0.5 kcal/mol  (loss of hydrogen)